Calculated reaction path (gas phase, no zero-point energy; ±0.6 kcal/mol)

C#CC1=C(O)SCC1 → C=C=C1CCSC1=O ([1,5] hydrogen shift)

14
reactant, positions in Å
C -1.58 0.82 2.45
C -0.95 0.46 1.48
C -0.16 0.09 0.37
C 1.04 0.66 0.14
O 1.64 1.62 0.86
S 1.92 0.04 -1.23
C 0.41 -0.80 -1.81
C -0.47 -1.04 -0.58
H -2.15 1.12 3.30
H 1.07 1.80 1.62
H 0.69 -1.71 -2.32
H -0.09 -0.13 -2.51
H -1.52 -1.07 -0.86
H -0.23 -2.00 -0.11

14
transition state, 31 kcal/mol above the reactant
C -0.88 1.19 2.27
C -0.97 0.30 1.38
C -0.28 -0.23 0.33
C 0.97 0.47 0.26
O 1.36 1.36 1.06
S 1.76 0.20 -1.29
C 0.62 -1.16 -1.69
C -0.70 -0.83 -0.97
H -1.03 1.28 3.33
H 0.21 1.66 1.70
H 1.05 -2.09 -1.31
H 0.51 -1.21 -2.76
H -1.27 -0.12 -1.57
H -1.29 -1.73 -0.84

14
product, -15 kcal/mol relative to the reactant
C -1.29 0.82 2.37
C -0.67 0.52 1.27
C 0.00 0.24 0.18
C 1.44 0.64 0.06
O 2.05 1.39 0.77
S 2.16 -0.19 -1.35
C 0.70 -1.23 -1.63
C -0.50 -0.48 -1.04
H -1.30 0.13 3.21
H -1.81 1.76 2.48
H 0.85 -2.19 -1.13
H 0.59 -1.41 -2.70
H -0.85 0.26 -1.77
H -1.32 -1.15 -0.81

Changing bonds at start, saddle and product (Å; atoms numbered as listed): O5–H10 0.97, 1.35, 4.24; C1–H10 2.95, 1.32, 1.08